Calculated reactions, lowest barriers found (gas phase, no zero-point energy; ±2 kJ/mol)

reaction, reaction energy, barrier (kJ/mol)
C=C/C=C\C(=O)C#N>>N#CC1=CC=CCO1  -17  92
C=C/C=C\C(=O)C#N>>N#C/C(O)=C/C1C=C1  +167  286
C=C/C=C\C(=O)C#N>>C=C1CC=C(C#N)O1  -12  322
C=C/C=C\C(=O)C#N>>OC1=C=NC=CC=C1  +130  384